Isomers by computed energy, kcal/mol (gas phase, no zero-point energy; best shapes found; ±0.6 kcal/mol)

CO[C@@H](F)[C@H]1C=C(C)C1=O  0
CO/C(F)=C/CC(C)=C=O  7
COC(F)C1=CC(C)=C1O  46
CO[C@@H](F)C1=C[C@@]2(C)O[C@@H]12  47

N#CC(=C=O)C(=O)Cl  0
N#CC(=O)C(Cl)=C=O  18
N#CC1=C(Cl)C(=O)O1  29

Clc1ccc([C-]2CCOC2)cc1  0
C=C(CC[O-])c1ccc(Cl)cc1  0
[CH2-]/C(=C/CO)c1ccc(Cl)cc1  7
C=C(CCO)c1[c-]cc(Cl)cc1  7
C=C1CCOC2C=C(Cl)[CH-]C=C12  9
[CH-]=C(CCO)c1ccc(Cl)cc1  15

CC/C=C\C(=N)C#N  0
C/C=C\C(C#N)=N\C  4
C=C/C=C(/C#N)NC  4
CNC1(C#N)C=CC1  20

C=CCC([O-])C#N  0
C=C[CH-]C(O)C#N  11
C=CC[C-](O)C#N  19
N#CC1C[CH-]CO1  26
C=[C-]CC(O)C#N  26

CP(C)CCC[SiH2]Cl  0
CP(C[SiH3])CCCCl  37
CP(C)CCC([SiH3])Cl  39
CP(C)CC([SiH3])CCl  39

CC/N=C(/C)CC#N  0
C=C1CC(=N)C(C)N1  0
C=C(CC#N)NCC  0
CCNC1=CC=NC1  1

C=C(F)CC[O-]  0
C=C(F)[CH-]CO  2
[CH-]=C(F)CCO  9
F[C-]1CCOC1  19
C=C(F)C[CH-]O  33

CCN(C)C(=O)O  0
CCO/C(O)=N/C  24
CC/N=C(\O)OC  24
CN1CCC1(O)O  34

CC1=CCC(Cl)C(C)(C)C1  0
C=C(C)CCC(Cl)C(=C)C  25
C=C(C)C(Cl)CCC1CC1  33